Calculated reactions, lowest barriers found (gas phase, no zero-point energy; products apart; from a machine-learned potential, ±0.6 kcal/mol)

# C[C@@H]1CN=C[C@@H](Cl)N1
→ CC1CN=CC=N1.Cl: activation energy 24 kcal/mol, ΔE = +16 kcal/mol
→ CC1CN=C=CN1.Cl: activation energy 55 kcal/mol, ΔE = +58 kcal/mol
→ CC1C=NC=CN1.Cl: activation energy 68 kcal/mol, ΔE = +16 kcal/mol
→ CC1CN=C[C-](Cl)[NH2+]1: activation energy 74 kcal/mol, ΔE = +46 kcal/mol
→ C=CNC(Cl)CN=C: activation energy 77 kcal/mol, ΔE = +21 kcal/mol
→ C=NCC(Cl)/N=C\C: activation energy 85 kcal/mol, ΔE = +22 kcal/mol